Calculated start, saddle point and product (electronic energies, gas phase; from a machine-learned potential, ±2 kJ/mol)

CCC(O)(Cl)C(P)=S → CCC(=O)C(P)=S.Cl (loss of hydrogen chloride)

16
reactant, positions in Å
C 0.523 -0.182 2.229
C -0.483 0.235 1.167
C -0.028 -0.063 -0.251
O 1.220 0.463 -0.544
Cl 0.018 -1.886 -0.465
C -0.964 0.417 -1.355
P -0.180 0.734 -2.977
S -2.523 0.763 -1.085
H 1.448 0.392 2.163
H 0.109 0.005 3.217
H 0.760 -1.242 2.160
H -0.665 1.309 1.215
H -1.438 -0.259 1.327
H 1.844 0.174 0.128
H 0.625 -0.420 -3.046
H -1.245 0.229 -3.742

16
transition state, 138 kJ/mol above the reactant
C 0.499 -0.138 2.196
C -0.540 0.098 1.117
C -0.014 0.423 -0.230
O 1.224 0.623 -0.481
Cl 1.015 -2.071 -0.459
C -0.929 0.810 -1.336
P -0.241 0.503 -2.996
S -2.323 1.592 -1.029
H 1.206 0.690 2.251
H -0.001 -0.212 3.159
H 1.040 -1.061 2.010
H -1.159 0.977 1.344
H -1.241 -0.729 1.019
H 1.698 -0.189 -0.096
H 0.251 -0.792 -2.737
H -1.462 0.147 -3.593

16
product, 2 kJ/mol relative to the reactant
C 0.265 -0.411 2.050
C -0.697 0.314 1.128
C -0.205 0.391 -0.287
O 0.884 -0.021 -0.641
Cl 3.416 -1.701 0.418
C -1.091 1.004 -1.352
P -0.503 0.712 -3.055
S -2.313 2.005 -0.977
H 1.229 0.093 2.092
H -0.143 -0.450 3.058
H 0.442 -1.432 1.714
H -0.891 1.335 1.463
H -1.679 -0.164 1.108
H 2.410 -0.998 0.028
H -0.318 -0.680 -2.966
H -1.781 0.673 -3.640

Bond lengths, start to saddle to product (Å; atoms in order): C3–Cl5 1.84, 2.71, 4.24; O4–H14 0.96, 1.02, 1.93; Cl5–H14 2.82, 2.04, 1.29


COCC(=S)CC1CO1 → C=C(S)CC1CO1.C=O (loss of formaldehyde)

19
reactant, positions in Å
C -0.454 -1.114 0.782
C -1.453 -0.184 0.139
S -0.430 -2.701 0.455
C 0.514 -0.510 1.782
O 1.326 0.501 1.226
C 2.267 -0.021 0.300
C -0.827 0.847 -0.770
C -1.414 1.131 -2.077
O -0.232 0.334 -1.962
H -1.993 0.348 0.929
H -2.163 -0.781 -0.428
H -0.061 -0.030 2.577
H 1.124 -1.308 2.211
H 1.777 -0.409 -0.595
H 2.857 -0.818 0.760
H 2.920 0.801 0.023
H -0.240 1.616 -0.286
H -2.299 0.587 -2.385
H -1.267 2.102 -2.532

19
transition state, 183 kJ/mol above the reactant
C -0.468 -0.988 0.877
C -1.485 -0.106 0.194
S 0.235 -2.287 0.068
C 0.245 -0.534 1.973
O 1.707 0.325 1.038
C 2.326 -0.380 0.146
C -0.835 0.964 -0.646
C -1.419 1.396 -1.913
O -0.275 0.536 -1.889
H -2.109 0.378 0.949
H -2.129 -0.713 -0.441
H -0.052 0.371 2.484
H 0.864 -1.226 2.524
H 1.553 -1.410 -0.181
H 3.197 -0.957 0.472
H 2.358 0.042 -0.861
H -0.200 1.657 -0.107
H -2.331 0.926 -2.258
H -1.229 2.397 -2.278

19
product, 17 kJ/mol relative to the reactant
C -0.510 -1.021 0.997
C -1.386 -0.105 0.191
S 0.426 -2.237 0.119
C -0.421 -0.958 2.328
O 2.359 1.125 0.878
C 2.726 0.260 0.119
C -0.595 0.874 -0.634
C -1.096 1.357 -1.918
O -0.058 0.369 -1.871
H -2.021 0.457 0.879
H -2.032 -0.685 -0.473
H -1.020 -0.246 2.878
H 0.237 -1.606 2.887
H 0.266 -1.699 -1.096
H 3.492 -0.473 0.411
H 2.312 0.170 -0.895
H 0.106 1.493 -0.086
H -2.049 0.992 -2.280
H -0.783 2.324 -2.285

Bond lengths, start to saddle to product (Å; atoms in order): C4–O5 1.41, 1.94, 3.76; C6–H14 1.09, 1.33, 3.37; S3–H14 3.35, 1.60, 1.34


BC1C=C(Cl)CN1 → ClC1=CC2[BH2-][NH+]2C1 (ring closure (ring of 3))

14
reactant, positions in Å
B -1.593 0.114 0.916
C -0.180 -0.532 0.951
C -0.303 -1.049 -0.487
C 0.346 -0.187 -1.276
Cl 0.441 -0.226 -2.984
C 1.021 0.902 -0.477
N 0.951 0.421 0.910
H -2.555 -0.569 1.072
H -1.704 1.254 0.597
H -0.011 -1.323 1.677
H -0.885 -1.897 -0.810
H 0.476 1.842 -0.598
H 2.050 1.069 -0.788
H 1.795 -0.114 1.075

14
transition state, 7 kJ/mol above the reactant
B -1.593 0.155 1.149
C -0.277 -0.626 0.778
C -0.290 -1.073 -0.667
C 0.434 -0.215 -1.382
Cl 0.662 -0.224 -3.082
C 1.007 0.885 -0.526
N 0.809 0.398 0.847
H -2.367 -0.233 1.966
H -1.798 1.175 0.571
H -0.052 -1.445 1.462
H -0.849 -1.910 -1.054
H 0.453 1.811 -0.693
H 2.057 1.081 -0.731
H 1.655 -0.075 1.137

14
product, -69 kJ/mol relative to the reactant
B -1.172 0.319 1.180
C -0.384 -0.944 0.643
C -0.326 -1.187 -0.814
C 0.347 -0.226 -1.441
Cl 0.582 -0.047 -3.130
C 0.892 0.814 -0.506
N 0.387 0.361 0.801
H -1.340 0.423 2.356
H -1.841 0.925 0.400
H -0.031 -1.736 1.291
H -0.816 -2.018 -1.297
H 0.509 1.808 -0.735
H 1.982 0.843 -0.520
H 1.059 0.366 1.549

Changing bonds at start, saddle and product (Å; atoms numbered as listed): B1–N7 2.56, 2.43, 1.60